Calculated reactions (gas phase, no zero-point energy; relative to separate molecules; products apart, ions in contact; machine-learned potential, ±2 kJ/mol)

O[C@H:1]1[C@@H:2]2CC[C@:3]12[F:4] → O[CH:1]([C:3]1=[CH:2]CC1)[F:4] (rearrangement): broken C1–C2, C3–F4; formed C1–F4; energy change -68 kJ/mol, activation energy 223 kJ/mol

F[C@]12CC[C@H:3]1[C@@H:2]2[OH:1] → FC1([CH:2]=[O:1])CC[CH2:3]1 (rearrangement): broken O1–H4, C2–C3; formed C3–H4; energy change -104 kJ/mol, activation energy 242 kJ/mol

O[C@H:1]1[C@@H]2C[CH2:2][C@@:3]21F → O[CH2:1]C1C[CH:2]=[C:3]1F (rearrangement): broken C1–C3, C2–H4; formed C1–H4; energy change -37 kJ/mol, activation energy 268 kJ/mol

O[C@H]1[C@@H]2[CH2:1][CH2:2][C@:3]12[F:4] → O[C@H]1[C@H]2[CH2:1][C@:3]12[CH2:2][F:4] (rearrangement): broken C1–C2, C3–F4; formed C1–C3, C2–F4; energy change 33 kJ/mol, activation energy 400 kJ/mol

CS(=O)(=O)[CH2:1]C(=O)O.C[S+](C)[CH2-:2] → CS(=O)([O-])=[CH:1]C(=O)O.C[S+](C)[CH3:2] (hydrogen transfer between molecules): broken C1–H3; formed H3–C2; energy change -57 kJ/mol, activation energy 7 kJ/mol

CC[CH2:1][O:2][C:3](C)(C)C#[C:4]Cl → CC[CH:1]=[O:2].C[C:3](C)=C=[CH:4]Cl (fragmentation): broken C1–H5, O2–C3; formed C4–H5; energy change -11 kJ/mol, activation energy 176 kJ/mol

CCC[O:1][C:2](C)(C#CCl)[CH3:3] → CCC[OH:1].C[C:2](C#CCl)=[CH2:3] (fragmentation): broken O1–C2, C3–H4; formed O1–H4; energy change 65 kJ/mol, activation energy 289 kJ/mol